Calculated barriers (gas phase, electronic energies; relative to separate molecules; closed-shell steps only)

CO[CH2:1][O:2]C.[FH:3] → CO[CH2:1][F:3].C[OH:2] (exchange): broken C1-O2, F3-H4; formed C1-F3, O2-H4; barrier 196 ± 2 kJ/mol

CO[CH2:1]OC.[FH:2] → CO[C:1]OC.[FH:2].[H:3][H:5] (loss of hydrogen): broken C1-H3, C1-H4, F2-H5; formed H3-H5, H4-F2; barrier 271 ± 2 kJ/mol

COC[O:1][CH3:2].[FH:3] → COC[OH:1].[CH3:2][F:3] (exchange): broken O1-C2, F3-H4; formed O1-H4, C2-F3; barrier 287 ± 2 kJ/mol

COCOC[CH2:1][OH:2].[FH:3] → COCOC[CH2:1][F:3].[OH2:2] (exchange): broken C1-O2, F3-H4; formed C1-F3, O2-H4; barrier 278 ± 3 kJ/mol

OCCOC[O:1][CH3:2].[FH:3] → OCCOC[OH:1].[CH3:2][F:3] (exchange): broken O1-C2, F3-H4; formed O1-H4, C2-F3; barrier 294 ± 3 kJ/mol

COCOCC1[CH2:1][O:2]1.[FH:3] → COCOCC([CH2:1][F:3])[OH:2] (two become one): broken C1-O2, F3-H4; formed C1-F3, O2-H4; barrier 183 ± 3 kJ/mol

COCOC[CH:1]1C[O:2]1.[FH:3] → COCOC[CH:1](C[OH:2])[F:3] (two become one): broken C1-O2, F3-H4; formed C1-F3, O2-H4; barrier 198 ± 3 kJ/mol

COCOC[CH:1]1O[CH2:2]1.[FH:3] → COCOC[CH2:1]O[CH2:2][F:3] (two become one): broken C1-C2, F3-H4; formed C1-H4, C2-F3; barrier 306 ± 3 kJ/mol

CCOC[O:1][CH3:2].O[OH:3] → CCOC[OH:1].O[O:3][CH3:2] (exchange): broken O1-C2, O3-H4; formed O1-H4, C2-O3; barrier 315 ± 1 kJ/mol

COCO[CH2:1][Br:2].[SH2:3] → COCO[CH2:1][SH:3].[BrH:2] (exchange): broken C1-Br2, S3-H4; formed C1-S3, Br2-H4; barrier 151 ± 2 kJ/mol

BrCOC[O:2][CH3:1].[SH2:3] → BrCOC[OH:2].[CH3:1][SH:3] (exchange): broken C1-O2, S3-H4; formed C1-S3, O2-H4; barrier 291 ± 2 kJ/mol

COC[O:1][CH2:2]Br.[SH2:3] → Br[CH2:2][SH:3].COC[OH:1] (exchange): broken O1-C2, S3-H4; formed O1-H4, C2-S3; barrier 300 ± 2 kJ/mol

CO[CH2:2][O:1]C.[SH2:3] → CO[CH2:2][SH:3].C[OH:1] (exchange): broken O1-C2, S3-H4; formed O1-H4, C2-S3; barrier 220 ± 2 kJ/mol

CO[CH2:1][O:2]CCN.[SH2:3] → CO[CH2:1][SH:3].NCC[OH:2] (exchange): broken C1-O2, S3-H4; formed C1-S3, O2-H4; barrier 223 ± 2 kJ/mol

COC[O:1][CH2:2]CN.[SH2:3] → COC[OH:1].NC[CH2:2][SH:3] (exchange): broken O1-C2, S3-H4; formed O1-H4, C2-S3; barrier 291 ± 3 kJ/mol

COCOC[C:1](OC)=[O:2].[SH2:3] → COCOC[C:1](OC)([OH:2])[SH:3] (addition): broken S3-H4; formed C1-S3, O2-H4; barrier 167 ± 3 kJ/mol

COCOC[C:1](=O)[O:2]C.[SH2:3] → COCOC[C:1](=O)[SH:3].C[OH:2] (exchange): broken C1-O2, S3-H4; formed C1-S3, O2-H4; barrier 197 ± 3 kJ/mol

COC(=O)CO[CH2:1][O:2]C.[SH2:3] → COC(=O)CO[CH2:1][SH:3].C[OH:2] (exchange): broken C1-O2, S3-H4; formed C1-S3, O2-H4; barrier 228 ± 3 kJ/mol

COC(=O)COC[O:1][CH3:2].[SH2:3] → COC(=O)COC[OH:1].[CH3:2][SH:3] (exchange): broken O1-C2, S3-H4; formed O1-H4, C2-S3; barrier 286 ± 3 kJ/mol

COC[O:2][CH2:1]C(=O)OC.[SH2:3] → COC(=O)[CH2:1][SH:3].COC[OH:2] (exchange): broken C1-O2, S3-H4; formed C1-S3, O2-H4; barrier 291 ± 3 kJ/mol

COCOC[S:1](C)=[O:2].[SH2:3] → COCOC[S:1]C.[OH:2][SH:3] (exchange): broken S1-O2, S3-H4; formed O2-S3, O2-H4; barrier 258 ± 3 kJ/mol

COCOC[S:1](=O)[CH3:2].[SH2:3] → COCOC[S+:1]=O.[CH4:2].[SH-:3] (loss of methane): broken S1-C2, S3-H4; formed C2-H4; barrier 276 ± 9 kJ/mol

CS(=O)COC[O:1][CH3:2].[SH2:3] → CS(=O)COC[OH:1].[CH3:2][SH:3] (exchange): broken O1-C2, S3-H4; formed O1-H4, C2-S3; barrier 295 ± 3 kJ/mol

COC[O:1][CH2:2]S(C)=O.[SH2:3] → COC[OH:1].CS(=O)[CH2:2][SH:3] (exchange): broken O1-C2, S3-H4; formed O1-H4, C2-S3; barrier 304 ± 3 kJ/mol

COCOC[S:1](C)=[O:2].[SH2:3] → COCOC[S:1]C.[O:2]=[SH2:3] (substitution at oxygen): broken S1-O2; formed O2-S3; barrier 416 ± 3 kJ/mol

COC[O:1][CH2:2]OC.[SH2:3] → COC[OH:1].CO[CH2:2][SH:3] (exchange): broken O1-C2, S3-H4; formed O1-H4, C2-S3; barrier 218 ± 2 kJ/mol

COCO[CH2:1][O:2]C.[SH2:3] → COCO[CH2:1][SH:3].C[OH:2] (exchange): broken C1-O2, S3-H4; formed C1-S3, O2-H4; barrier 260 ± 2 kJ/mol

COCOC[O:2][CH3:1].[SH2:3] → COCOC[OH:2].[CH3:1][SH:3] (exchange): broken C1-O2, S3-H4; formed C1-S3, O2-H4; barrier 298 ± 2 kJ/mol

COCOC[C:1]#[CH:2].[SH2:3] → COCOC[C:1](=[CH2:2])[SH:3] (addition): broken S3-H4; formed C1-S3, C2-H4; barrier 234 ± 2 kJ/mol

C#C[CH2:1][O:2]COC.[SH2:3] → C#C[CH2:1][SH:3].COC[OH:2] (exchange): broken C1-O2, S3-H4; formed C1-S3, O2-H4; barrier 275 ± 9 kJ/mol

COCOC[N:1](C)[CH3:2].[SH2:3] → COCOC[NH:1]C.[CH3:2][SH:3] (exchange): broken N1-C2, S3-H4; formed N1-H4, C2-S3; barrier 288 ± 3 kJ/mol